[R]CC=N with hydroxylamine (addition): calculated barriers for 10 substituents R (electronic energies, gas phase; relative to separate molecules; closed-shell steps only; lowest routes found; from a machine-learned potential, ±0.5 kcal/mol)

R = bromo: N=CCBr.NO → NC(CBr)NO

| R | barrier (kcal/mol) | reaction energy (kcal/mol) |
|---|---|---|
| bromo | 40.9 | -21.5 |
| 2-hydroxyethyl | 48.0 | -17.8 |
| trifluoromethyl | 39.8 | -19.5 |
| acetamido | 47.9 | -19.1 |
| fluoromethyl | 44.5 | -18.9 |
| hydroxymethyl | 42.2 | -16.7 |
| H | 40.6 | -19.1 |
| cyano | 41.2 | -21.8 |
| tert-butyl | 41.9 | -18.6 |
| formyl | 43.1 | -20.9 |